Calculated reactions, lowest barriers found (gas phase, electronic energies; reactants and products apart)

{"reactant": "N[C]C1=CP1.OC1=COCC1", "reactions_kcal_mol": [{"product": "N/C=C1\\P[C@@H]1[C@@H]1OCCC1=O", "barrier": 0.6, "reaction_energy": -76.1, "error": 0.8, "type": "addition"}, {"product": "N/C=C1/P[C@@H]1[C@@H]1OCCC1=O", "barrier": 7.0, "reaction_energy": -78.5, "error": 0.8, "type": "addition"}]}

{"reactant": "C#C/C(N=C)=C(\\Br)OC", "reactions_kcal_mol": [{"product": "C#CC(C)(N=C)C(=O)Br", "barrier": 52.0, "reaction_energy": -24.7, "error": 2.1, "type": "[1,3] shift of a group"}]}

{"reactant": "C/C(N)=N/PC(F)=S", "reactions_kcal_mol": [{"product": "C/C(N)=N/P=C(\\F)S", "barrier": 41.2, "reaction_energy": 6.0, "error": 0.6, "type": "[1,3] hydrogen shift"}, {"product": "CC(=N)N=[PH]1SC1F", "barrier": 51.4, "reaction_energy": 13.6, "error": 0.6}, {"product": "C/C(N)=N/P=C=S.F", "barrier": 52.4, "reaction_energy": 12.3, "error": 0.6, "type": "loss of hydrogen fluoride"}, {"product": "C=C(N)NPC(F)=S", "barrier": 63.0, "reaction_energy": 10.2, "error": 0.6, "type": "[1,3] hydrogen shift"}]}